Computed activation energies (gas phase, electronic energies; relative to the pair in contact; machine-learned potential, ±0.5 kcal/mol)

reaction, barrier (kcal/mol)
C=CC1CO1.[BH4-] -> B.C=CC(C)[O-] | 19
C=CC1CO1.[BH4-] -> B.C=CCC[O-] | 21
C=CC1CO1.[BH4-] -> B.C/C=C\C[O-] | 27
C=[NH2+].CC(C)C1CO1 -> CC(C)C1COC[NH2+]1 | 15
C=[NH2+].CC(C)C1CO1 -> C=N.C[C+](C)CCO | 25
C=[NH2+].CC(C)C1CO1 -> C[C@@H](CC[NH3+])[C@@H]1CO1 | 55
C=C(C)C1CO1.C[O-] -> CO.[CH2-]/C(C)=C1/CO1 | 7
C=C(C)C1CO1.C[O-] -> C=C(C)C([O-])COC | 9
C=C(C)C1CO1.C[O-] -> CO.[CH2-]/C(C)=C1\CO1 | 9
C=C(C)C1CO1.C[O-] -> C=C(C)C(C[O-])OC | 10
C=C(C)C1CO1.C[O-] -> C=C([CH2-])C1CO1.CO | 10
C=C(C)C1CO1.C[O-] -> C=C(C)C(O[CH2-])OC | 57